Computed reactions, easiest found (gas phase, electronic energies; relative to separate molecules; ±0.6 kcal/mol)

reactant: C=COc1ccccc1.c1ccoc1
product: C=CO[C@@]12C=C[C@@H](C=C1)[C@H]1OC=C[C@H]12
reaction energy: 16.2 kcal/mol
barrier: 41.1 kcal/mol

reactant: C=COc1ccccc1.c1ccoc1
product: C=CO[C@@]12C=C[C@@H](C=C1)[C@H]1C=CO[C@H]12
reaction energy: 16.8 kcal/mol
barrier: 42.5 kcal/mol

reactant: C=COc1ccccc1.c1ccoc1
product: C=COC1=CC(c2ccoc2)C=CC1
reaction energy: 8.8 kcal/mol
barrier: 65.8 kcal/mol